Calculated start, saddle point and product (electronic energies, gas phase; ±3 kJ/mol)

CC[C@@H](C)N[C@@](N)(O)NO → CCC(C)N/C(N)=[NH+]/[O-].O (loss of water)

25
reactant, positions in Å
C -1.46 -0.28 -2.21
C 0.01 0.11 -2.20
C 0.70 -0.15 -0.86
C 2.21 0.02 -0.97
N 0.16 0.72 0.18
C -0.44 0.18 1.37
N -1.28 1.18 1.94
O -1.21 -1.00 1.18
N 0.68 -0.17 2.23
O 0.20 -0.42 3.56
H -2.02 0.24 -1.44
H -1.92 -0.05 -3.17
H -1.58 -1.35 -2.03
H 0.55 -0.43 -2.98
H 0.12 1.18 -2.43
H 0.50 -1.20 -0.59
H 2.44 1.04 -1.27
H 2.63 -0.67 -1.70
H 2.67 -0.16 -0.00
H -0.40 1.48 -0.18
H -2.18 1.15 1.47
H -1.45 0.92 2.91
H -0.61 -1.71 0.94
H 1.24 0.67 2.33
H 0.29 -1.37 3.65

25
transition state, 113 kJ/mol above the reactant
C -1.27 -0.73 -2.07
C 0.11 -0.09 -2.13
C 0.81 -0.04 -0.78
C 2.27 0.39 -0.91
N 0.08 0.88 0.09
C -0.21 0.62 1.36
N -1.10 1.39 2.02
O -1.62 -1.06 1.44
N 0.69 -0.18 2.06
O 0.02 -0.73 3.18
H -1.90 -0.26 -1.32
H -1.77 -0.66 -3.03
H -1.19 -1.78 -1.80
H 0.75 -0.64 -2.82
H 0.04 0.93 -2.53
H 0.76 -1.01 -0.30
H 2.34 1.37 -1.37
H 2.81 -0.32 -1.54
H 2.75 0.42 0.07
H -0.49 1.58 -0.35
H -2.00 1.44 1.56
H -1.21 1.02 2.96
H -1.50 -1.87 0.94
H 1.48 0.36 2.40
H -0.79 -1.11 2.59

25
product, 1 kJ/mol relative to the reactant
C -1.12 -0.42 -2.15
C 0.26 0.21 -2.17
C 0.94 0.21 -0.80
C 2.39 0.67 -0.89
N 0.17 1.03 0.13
C -0.19 0.63 1.37
N -1.34 1.13 1.93
O -1.87 -1.92 1.81
N 0.53 -0.19 2.08
O 0.09 -0.73 3.22
H -1.80 0.11 -1.49
H -1.56 -0.41 -3.15
H -1.07 -1.45 -1.81
H 0.91 -0.32 -2.86
H 0.21 1.24 -2.53
H 0.90 -0.81 -0.41
H 2.44 1.68 -1.29
H 2.96 0.01 -1.54
H 2.86 0.68 0.09
H -0.35 1.80 -0.25
H -2.14 1.04 1.33
H -1.48 0.67 2.83
H -2.11 -2.81 2.05
H 1.45 -0.45 1.76
H -1.19 -1.65 2.46

Changing bonds at start, saddle and product (Å; atoms numbered as listed): C6-O8 1.42, 2.20, 3.08; O10-H25 0.96, 1.08, 1.74; O8-H25 2.92, 1.41, 0.98